O=C(Cl)C[SiH3] with 10 partners: lowest calculated barriers found (electronic energies, gas phase; reactants and products apart; machine-learned potential, ±0.02 eV)

| partner | products | barrier (eV) | reaction energy (eV) |
|---|---|---|---|
| formaldehyde oxide | [SiH3]CC1(Cl)OCOO1 | -0.14 | -1.92 |
| hydrogen cyanide | O=C(C[SiH3])/N=C\Cl | 1.46 | -0.27 |
| hydrazoic acid | Cl.[N-]=[N+]=NC(=O)C[SiH3] | 1.10 | -0.28 |
| pyridine | O=C(Cl)C[SiH2]C1C=CCN=C1 | 1.83 | 0.11 |
| phosphaethene | CPO/C(Cl)=C\[SiH3] | 1.09 | -0.73 |
| furan | [SiH3]C[C@@]1(Cl)O[C@H]2C=C[C@@H]1O2 | 1.35 | 0.60 |
| methylamine | CNC(=O)C[SiH3].Cl | 0.19 | -0.61 |
| boron trifluoride | FB(F)OC(F)(Cl)C[SiH3] | 1.08 | 0.31 |
| silane | O=CC[SiH3].[SiH3]Cl | 1.57 | -1.05 |
| methylborane | CBCl.O=CC[SiH3] | 0.34 | -1.20 |